Isomers by computed energy, kcal/mol (gas phase, no zero-point energy; best shapes found; machine-learned potential)

isomer,energy
C=CC[SiH2]c1ccc(Cl)cc1,0.0
C=CC[SiH2]c1cccc(Cl)c1,0.6 ± 0.8
ClC1=C[C@H]2C[C@@H]3C[SiH2]C2=C[C@H]13,42.5 ± 0.8
C=CC[SiH2]C1=CC=C=CC1Cl,76.7 ± 0.8

---

isomer,energy
CC(N)(CCl)N=C=N,0.0
C[C@H](N)[C@H](Cl)N=C=N,3.5 ± 0.6
CC([NH3+])/C(Cl)=N/[C-]=N,62.2 ± 0.6

---

isomer,energy
O=C1C=CC[SiH2]C1,0.0
C=C1CC(=O)C[SiH2]1,8.4 ± 0.5
C=C1C=C(O)C[SiH2]1,11.5 ± 0.5
C=C1CC(O)=C[SiH2]1,13.1 ± 0.5
C=C(C)[SiH2]C=C=O,16.5 ± 0.5
O=C1C[C@H]2C[Si@H]2C1,17.1 ± 0.5
C=C(C=C=O)[SiH2]C,22.1 ± 0.5
C=[SiH]C(=C)CC=O,46.2 ± 0.5

---

isomer,energy
C[SiH](Cl)Br,0.0
Cl[SiH2]CBr,39.4 ± 0.3
[SiH3]C(Cl)Br,82.3 ± 0.3